Easiest reactions found, calculated (gas phase, no zero-point energy; reactants and products apart)

reaction, barrier, reaction energy (kcal/mol)
CC1=N[C@@H](C)[C@@]1(C)Br >> C/C=N\C(C)=C(/C)Br  40.3 ± 0.6  1.5 ± 0.6
CC1=N[C@@H](C)[C@@]1(C)Br >> Br.C=C1C(C)=NC1C  52.1 ± 0.6  23.7 ± 0.6
CC1=N[C@@H](C)[C@@]1(C)Br >> C=C1N[C@@H](C)[C@@]1(C)Br  78.0 ± 0.6  7.2 ± 0.6
CC(P)C#N.FCC1CSC1 >> CC(C#N)[PH2]1CC(CF)CS1  52.7 ± 0.8  -8.9 ± 0.8
CC(P)C#N.FCC1CSC1 >> C[C@@H](CF)CSP[C@@H](C)C#N  59.0 ± 2.2  -37.1 ± 0.8
CC(P)C#N.FCC1CSC1 >> CC(P)C(=N)C1(CF)CSC1  94.8 ± 0.8  -6.8 ± 0.8
C1=NOCC1.CC1=C(Cl)C1S >> C=C1[C@@H](S)[C@@]1(Cl)[C@H]1CCON1  37.2 ± 0.8  -21.0 ± 0.8
C1=NOCC1.CC1=C(Cl)C1S >> CC1=C(Cl)[C@@H]1S[C@H]1CCON1  37.6 ± 0.8  -10.9 ± 0.8
C=C1O[C@@H](NO)[C@H]1C >> CC(=O)C(C)/C=N/O  32.6 ± 0.6  -29.2 ± 0.6
C=C1O[C@@H](NO)[C@H]1C >> C/C=C\NO.C=C=O  35.1 ± 0.6  12.6 ± 0.6